Calculated barriers (gas phase, electronic energies; relative to separate molecules; machine-learned potential)

From C/C([SiH3])=C1\CCC1=O
* CC1[SiH2]OC2=C1CC2, activation energy 43.4 ± 0.6 kcal/mol

---

From C[C@@H](O)CC1=C(F)[C@H](S)CP1
* CC(O)CC1=PCC=C1F.S, activation energy 42.4 ± 0.8 kcal/mol
* C=C1PC[C@@H](S)[C@@H]1F.CC=O, activation energy 52.9 ± 0.8 kcal/mol
* C[C@@H](O)C[C@@H]1PC[C@H]2S[C@@]12F, activation energy 53.7 ± 0.8 kcal/mol
* C=C1PC[C@@H](S)[C@H]1F.CC=O, activation energy 54.7 ± 0.8 kcal/mol
* CC(O)Cc1[pH]ccc1F.S, activation energy 61.0 ± 2.1 kcal/mol
* C/C=C/C1=C(F)C(S)CP1.O, activation energy 67.6 ± 0.8 kcal/mol
* C[C@@H]1C[C@@]2(O1)PC[C@@H](S)[C@H]2F, activation energy 82.7 ± 0.8 kcal/mol
* CC1=C(F)C(S)CP1.CC=O, activation energy 90.7 ± 0.8 kcal/mol
* CC(O)C/C(=C\F)P/C=C\S, activation energy 102.2 ± 2.1 kcal/mol

---

From COCC1C[O+]1COC
* COC[O+](C)CC1CO1, activation energy 13.3 ± 0.4 kcal/mol
* COCOCC1C[O+]1C, activation energy 16.2 ± 0.4 kcal/mol
* COCOCC/C=[O+]/C, activation energy 22.0 ± 0.4 kcal/mol
* COCC1C[O+](C)CO1, activation energy 28.0 ± 0.4 kcal/mol
* COC[O+]1COCC1C, activation energy 41.1 ± 0.4 kcal/mol

---

From ClC1=NCC=N1
* Clc1ncc[nH]1, activation energy 37.2 ± 0.4 kcal/mol

---

From C[C@@]1(CCl)ON[C@@H]1S
* CC(C=S)(CCl)ON, activation energy 34.8 ± 0.6 kcal/mol
* C[C@](O)(CCl)[C@@H]1NS1, activation energy 50.1 ± 2.1 kcal/mol
* CC1(CCl)C=NO1.S, activation energy 50.5 ± 0.6 kcal/mol
* CC1(CCl)[OH+]N[C-]1S, activation energy 87.0 ± 0.6 kcal/mol
* CC(O)(CCl)C(=N)S, activation energy 88.7 ± 0.6 kcal/mol

---

From COC(C)(C=N)CO
* C=O.CO/C(C)=C\N, activation energy 44.4 ± 0.6 kcal/mol
* C/C(=C/N)CO.C=O, activation energy 54.0 ± 0.6 kcal/mol
* C/C(=C\N)CO.C=O, activation energy 57.4 ± 0.6 kcal/mol
* CO[C@@]1(C)CO[C@H]1N, activation energy 64.0 ± 0.6 kcal/mol
* C=C(C=N)CO.CO, activation energy 72.5 ± 0.6 kcal/mol

---

From C=[O+][O-].COOCc1ccncc1
* COOCC1=CC=N[C@@H]2COO[C@H]12, activation energy 5.3 ± 0.9 kcal/mol
* COOCC1=CC=N[C@@H]2OOC[C@H]12, activation energy 7.4 ± 0.9 kcal/mol

---

From FC1(Cl)C=NCCC1
* Cl.FC1=CN=CCC1, activation energy 50.3 ± 0.6 kcal/mol
* Cl.FC1=CCCN=C1, activation energy 54.1 ± 0.6 kcal/mol
* ClC1=CN=CCC1.F, activation energy 67.1 ± 0.6 kcal/mol
* C=C.C=N/C=C(\F)Cl, activation energy 73.2 ± 0.6 kcal/mol
* FC1(CCl)C=NCC1, activation energy 78.2 ± 0.6 kcal/mol
* Cl.FC1=C=NCCC1, activation energy 79.0 ± 2.2 kcal/mol